Computed reactions, easiest found (gas phase, electronic energies; reactants and products apart)

reaction, reaction energy, barrier (kcal/mol)
CSC(C)(N=N)C1COC1>>C/C(=N/N)C1COC1.C=S  21.5 ± 0.7  33.6 ± 0.7
CSC(C)(N=N)C1COC1>>C/C(=N\N)C1COC1.C=S  20.4 ± 0.7  34.1 ± 0.7
CSC(C)(N=N)C1COC1>>C=CC(C)(N=N)SC.C=O  11.5 ± 0.7  69.4 ± 0.7
C=C(C)NC(O)OC>>CC(C)=N.COC=O  -3.0 ± 0.6  32.1 ± 0.6
C=C(C)NC(O)OC>>C=C(C)NC=O.CO  3.2 ± 0.6  37.8 ± 0.6
C=C(C)NC(O)OC>>C=C(C)N.COC=O  0.9 ± 0.6  44.5 ± 0.6
C=C(C)NC(O)OC>>C=C(C)/N=C/OC.O  9.3 ± 0.6  55.3 ± 0.6
C=C(C)NC(O)OC>>C=C(C)/N=C\O.CO  14.8 ± 0.6  58.6 ± 0.6
CC[SiH](C)S>>CC.C[SiH]=S  24.1 ± 0.4  53.3 ± 0.3
CC[SiH](C)S>>C.CC[SiH]=S  24.8 ± 0.4  54.7 ± 0.3
CC[SiH](C)S>>C=[SiH]CC.S  68.5 ± 0.4  79.0 ± 0.4
CC[SiH](C)S>>C/C=[SiH]/C.S  67.2 ± 0.3  79.0 ± 0.4
CC[SiH](C)S>>C[SiH]1CC1.S  56.7 ± 0.4  80.6 ± 0.4
CC[SiH](C)S>>C=[Si](S)CC.[H][H]  57.7 ± 0.4  87.3 ± 0.3
CC[SiH](C)S>>C/C=[Si](\C)S.[H][H]  57.1 ± 0.4  90.1 ± 0.3
CC[SiH](C)S>>CC[SiH2]CS  29.6 ± 0.3  97.4 ± 0.4
CC(N)C#CCl.Cc1ososc1C>>CC(N)=C=C(Cl)[C@]1(C)SOSO[C@H]1C  -36.5 ± 1.0  37.9 ± 1.0